Calculated relative energies of isomers, kcal/mol (gas phase, electronic energies; best shapes found)

isomer,energy
CC1(N)CCN=N1,0.0
CC(=N)CCN=N,17.0 ± 0.5
CC1(N)CC=[NH+][N-]1,21.7 ± 0.5
CC/N=N\C(C)=N,22.4 ± 0.5
NC12CCNN1C2,28.4 ± 0.5
CC12CCNN1N2,32.2 ± 0.5

---

isomer,energy
C/N=C/C(=N)S,0.0
C/N=C/SC=N,4.1 ± 0.4
C/N=C/C=[NH+]/[S-],14.6 ± 0.4
C/N=C/C1NS1,20.0 ± 0.4

---

isomer,energy
Cc1c[nH]cc1C=O,0.0
CC1=C(C=O)CN=C1,16.2 ± 0.6
CC1=CN=CC1C=O,23.0 ± 0.6
C=C1C=NC/C1=C/O,29.2 ± 0.6
C=C(C=O)C1(C)C=N1,59.0 ± 0.6

---

isomer,energy
C[B-]1(O)NC=C(Br)C1=[SH+],0.0
CB1NC(O)C(Br)=C1S,5.5 ± 0.6
CB(N)/C(S)=C(/Br)C=O,9.0 ± 0.6
CB(NC=O)/C(S)=C/Br,9.2 ± 0.6
CB1N[C@@H]2O[C@]2(Br)[C@H]1S,26.1 ± 0.7
CB1N[C@@H]([O-])[C@H](Br)C1=[SH+],71.4 ± 2.1

---

isomer,energy
CC(NCS)C(=O)C#CCl,0.0
C[C@@H]1NCO[C@@]1(S)C#CCl,1.1 ± 0.7
CC(NCO)C(=S)C#CCl,4.6 ± 0.7

---

isomer,energy
O=C=C(Cl)CF,0.0
FCOC#CCl,38.2 ± 0.4
F/C=[O+]\[C-]=C\Cl,71.3 ± 0.4
C=[O+]/[C-]=C(\F)Cl,78.9 ± 0.4

---

isomer,energy
CSCCC(C)=O,0.0
CSCCCC=O,7.1 ± 0.5
CSC/C=C/CO,17.5 ± 0.5
CSC/C=C\CO,18.9 ± 0.5
CSCCC1CO1,28.8 ± 0.5

---

isomer,energy
C=C=C[BH-]1[SH+]C1C=S,0.0
B/C(S)=C/SCC#C,14.6 ± 0.6
[SH+]=C1[BH2-]C=C2CSC12,18.7 ± 0.6
C=C=C[BH2-]C(=[SH+])C=S,39.3 ± 0.6

---

isomer,energy
C[C@@H]1N[C@@]1(N)NCO,0.0
CC/N=C(/N)CNO,14.2 ± 0.6
CC(=N)C(N)CNO,16.0 ± 0.6
CC(N)C(=N)CNO,16.8 ± 0.6
C[C@@H]1N[C@@]1(N)CNO,30.1 ± 0.6

---

isomer,energy
N=C(CC=O)N=C=O,0.0
C=C(N=C=O)/N=C/O,3.3 ± 0.6
C=C(N=C=O)/N=C\O,4.9 ± 0.6
O=C=NC1=NC(O)C1,14.6 ± 0.6
O=C/N=C1/CC(O)=N1,21.6 ± 0.6